Computed reactions, easiest found (gas phase, no zero-point energy; products apart; closed-shell steps only; ±3 kJ/mol)

Reactant: C=C(/C(=N/C)O[SiH2]C)C(C)O
Product: C[N+]#C[C@](C)([C@@H](C)O)[Si@@H](C)[O-]
Reaction energy: 92 kJ/mol
Barrier: 260 kJ/mol

Reactant: C=C(/C(=N/C)O[SiH2]C)C(C)O
Product: C=C([C-](NC)/[O+]=[SiH]/C)C(C)O
Reaction energy: 238 kJ/mol
Barrier: 282 kJ/mol

Reactant: C=C(/C(=N/C)O[SiH2]C)C(C)O
Product: C.C=C(C=O)/C(=N/C)O[SiH2]C
Reaction energy: 58 kJ/mol
Barrier: 375 kJ/mol

Reactant: C=C(/C(=N/C)O[SiH2]C)C(C)O
Product: C=C/C(=N/C)O[SiH2]C.CC=O
Reaction energy: 74 kJ/mol
Barrier: 383 kJ/mol

Reactant: C=C(/C(=N/C)O[SiH2]C)C(C)O
Product: C/N=C1\O[SiH2]C[C@]1(C)[C@H](C)O
Reaction energy: -64 kJ/mol
Barrier: 388 kJ/mol